Isomers by computed energy, kcal/mol (gas phase, no zero-point energy; best shapes found; from a machine-learned potential, ±0.7 kcal/mol)

isomer,energy
C=C(C#CC#CCN)CC,0.0
C=C1C=C=C=C(CN)CC1,4.3
CCC1=CC1=C=C=CCN,33.4